Computed reactions, easiest found (gas phase, no zero-point energy; reactants and products apart; closed-shell steps only)

C/C=C(\N)N(C)S
1. C/C=C(\[NH-])[NH+](C)S; barrier 2.34 ± 0.02 eV   reaction energy 1.90 ± 0.02 eV


C/C=C1\NCCOC1C
1. C/C=C(\CC)NCC=O; barrier 2.92 ± 0.03 eV   reaction energy 0.07 ± 0.03 eV
2. C=CN/C(=C\C)C(C)O; barrier 3.60 ± 0.03 eV   reaction energy 0.35 ± 0.03 eV
3. C=N/C(=C\C)C(C)OC; barrier 5.07 ± 0.03 eV   reaction energy 0.85 ± 0.03 eV


CC(=O)[C@@H](C)[C@@](C)(O)F
1. CC(=O)C(C)C(C)=O.F; barrier 1.91 ± 0.03 eV   reaction energy 0.55 ± 0.03 eV
2. CC(=O)F.CCC(C)=O; barrier 3.82 ± 0.03 eV   reaction energy 0.37 ± 0.03 eV
3. C.CC(=O)C(C)C(=O)F; barrier 3.97 ± 0.03 eV   reaction energy 0.40 ± 0.03 eV


C=CP(/C(C)=N/C)C(F)CC
1. C/C=P\C(F)CC.C=C=NC; barrier 2.86 ± 0.03 eV   reaction energy 1.45 ± 0.03 eV
2. C=C1N(C)CCP1C(F)CC; barrier 3.06 ± 0.09 eV   reaction energy -0.67 ± 0.03 eV
3. C/C=N\C.C=C=PC(F)CC; barrier 4.90 ± 0.03 eV   reaction energy 1.63 ± 0.03 eV


C[C@@]1(F)[SiH2][C@@H]1N
1. CC(=[SiH-])C=[NH2+].F; barrier 2.95 ± 0.02 eV   reaction energy 0.08 ± 0.02 eV


C#CC1NS1.FC#CCCBr
1. FC(=C=CCBr)/C=C/C1NS1; barrier 1.03 ± 0.04 eV   reaction energy -2.60 ± 0.03 eV
2. F/C=C(/C=C=C1NS1)CCBr; barrier 1.66 ± 0.03 eV   reaction energy -2.12 ± 0.03 eV


C=C(C)C(=C=C=NOC)NC
1. C=C(C)/C(=C/C#N)NC.C=O; barrier 1.15 ± 0.04 eV   reaction energy -2.42 ± 0.03 eV
2. C=[NH+]C(=C=C[N-]OC)C(=C)C; barrier 1.82 ± 0.03 eV   reaction energy 1.49 ± 0.03 eV
3. C=C(C)/C(C=C=NOC)=N\C; barrier 2.03 ± 0.03 eV   reaction energy -0.28 ± 0.03 eV


CNCN(C)C(=O)OC
1. C/N=C(/O)OC.C=NC; barrier 1.80 ± 0.03 eV   reaction energy 1.66 ± 0.03 eV
2. C=NC.CNC(=O)OC; barrier 3.22 ± 0.03 eV   reaction energy 0.73 ± 0.03 eV
3. CN(C)CN(C)C(=O)O; barrier 3.35 ± 0.03 eV   reaction energy -0.26 ± 0.03 eV
4. C/N=C\NC.COC=O; barrier 3.48 ± 0.03 eV   reaction energy 1.24 ± 0.03 eV
5. CN1CNCC1=O.CO; barrier 3.92 ± 0.03 eV   reaction energy 0.60 ± 0.03 eV
6. C=O.CNCN(C)[C]O; barrier 4.10 ± 0.03 eV   reaction energy 3.13 ± 0.03 eV
7. C.CN/C=N\C(=O)OC; barrier 4.52 ± 0.03 eV   reaction energy 0.34 ± 0.03 eV